Lowest calculated barriers found (gas phase, electronic energies; products apart; machine-learned potential)

# O=C(F)C#CN1CN1
  C=[NH+]N=C=C=C([O-])F   reaction energy -38 ± 2 kJ/mol, Ea = 147 ± 2 kJ/mol
  OC(F)=C=C1C2NN12   reaction energy +174 ± 2 kJ/mol, Ea = 312 ± 2 kJ/mol

* * *

# C=NOC(=O)C(=O)Br
  C#N.O=C(O)C(=O)Br   reaction energy -137 ± 2 kJ/mol, Ea = 141 ± 2 kJ/mol
  O=C(Br)C12OCN1O2   reaction energy +167 ± 2 kJ/mol, Ea = 275 ± 2 kJ/mol
  O=C=C(Br)OCN=O   reaction energy +240 ± 2 kJ/mol, Ea = 304 ± 3 kJ/mol

* * *

# CC1=C(ON)OCC1
  CC1(N)CCOC1=O   reaction energy -280 ± 2 kJ/mol, Ea = 79 ± 9 kJ/mol

* * *

# CCCC(F)NO
  CCC/C=[NH+]/[O-].F   reaction energy +71 ± 2 kJ/mol, Ea = 107 ± 2 kJ/mol
  CCC/C=N\O.F   reaction energy +21 ± 2 kJ/mol, Ea = 194 ± 2 kJ/mol
  CCC/C=N/O.F   reaction energy +20 ± 2 kJ/mol, Ea = 205 ± 2 kJ/mol
  CC/C=C/NO.F   reaction energy +76 ± 2 kJ/mol, Ea = 218 ± 2 kJ/mol
  CCCC(=N)F.O   reaction energy -132 ± 2 kJ/mol, Ea = 279 ± 2 kJ/mol
  CC[C@@H]1N[C@@H]1F.O   reaction energy -23 ± 2 kJ/mol, Ea = 309 ± 9 kJ/mol
  CCCO.N=CF   reaction energy -54 ± 2 kJ/mol, Ea = 362 ± 9 kJ/mol
  CCCNC(O)F   reaction energy -147 ± 2 kJ/mol, Ea = 366 ± 2 kJ/mol

* * *

# C=CC(S)CC(=C)/C=C/S
  S[C@@H]1C=C2C[C@@H](C1)[C@H](S)C2   reaction energy -20 ± 3 kJ/mol, Ea = 175 ± 3 kJ/mol
  S[C@@H]1C=C2C[C@@H](C1)[C@@H](S)C2   reaction energy -19 ± 3 kJ/mol, Ea = 187 ± 3 kJ/mol

* * *

# CC1(Br)CCC=CS1
  Br.CC1=CCC=CS1   reaction energy +78 ± 3 kJ/mol, Ea = 155 ± 2 kJ/mol
  CC1(SBr)C=CCC1   reaction energy +11 ± 2 kJ/mol, Ea = 266 ± 3 kJ/mol
  C[C@@]1(Br)CC[C@@H]1C=S   reaction energy +97 ± 2 kJ/mol, Ea = 290 ± 9 kJ/mol
  C/C(Br)=C\C/C=C\S   reaction energy +97 ± 2 kJ/mol, Ea = 302 ± 9 kJ/mol
  C/C(Br)=C\CCC=S   reaction energy +94 ± 2 kJ/mol, Ea = 331 ± 2 kJ/mol